Isomers, calculated energies in kJ/mol (electronic energies, gas phase; best shapes found)

COC(=C=C(N)F)CN < COC#CC(N)(F)CN < COC#CC([NH3+])(F)[CH-]N
0, 35 ± 3, 327 ± 3

---

C=C1C[C@@H](C)[C@@H]2N=N[C@H]1O2 < C=C1C[C@@H](C)C2=[NH+][N-][C@H]1O2 < C=C1C[C@@H](C)[C@@H]2[N-][NH+]=C1O2
0, 200 ± 3, 201 ± 3

---

CC1=N[C@@H](Br)[C@H](C)O1 < CC1=N[C@H](C)[C@@H](Br)O1 < CC/C(Br)=N\C(C)=O < CC(=O)/N=C\C(C)Br < C=C1N[C@@H](Br)[C@H](C)O1 < C=CC(Br)/N=C(/C)O
0, 3 ± 2, 21 ± 2, 33 ± 2, 54 ± 2, 64 ± 2

---

C=C=C/C=C\C < C=CC1C=C1C < C=C1[C@@H]2[C@H](C)[C@H]12 < C[C@@]12C[C@H]3[C@@H]1[C@H]32
0, 81 ± 1, 86 ± 1, 143 ± 1